Lowest calculated barriers found (gas phase, electronic energies; reactants and products apart; closed-shell steps only; from a machine-learned potential)

reaction, barrier, reaction energy (kcal/mol)
OC(O)C1NN1 -> O.O=CC1NN1 | 50 ± 1 | 13 ± 1
OC(O)C1NN1 -> [NH-]/[NH+]=C\C(O)O | 52 ± 1 | 6 ± 1
OC(O)C1NN1 -> O=C(O)C1NN1.[H][H] | 84 ± 1 | 12 ± 1
OC(O)C1NN1 -> O.OC=C1NN1 | 86 ± 1 | 33 ± 1
CCC(N)CS[SiH3] -> CCC(C)(N)S[SiH3] | 63 ± 1 | -3 ± 1
CCC(N)CS[SiH3] -> C/C=C/CS[SiH3].N | 76 ± 1 | 16 ± 1
CCC(N)CS[SiH3] -> C[C@H]1[SiH2]SC[C@H]1N.[H][H] | 78 ± 1 | 11 ± 1
CCC(N)CS[SiH3] -> CCC=N.CS[SiH3] | 104 ± 1 | 20 ± 1
CCC(N)CS[SiH3] -> CC.N=CCS[SiH3] | 106 ± 1 | 19 ± 1
CCC(N)CS[SiH3] -> CC(CN)CS[SiH3] | 122 ± 1 | 2 ± 1
CNCCCN -> C=CCNC.N | 75 ± 1 | 15 ± 1
CNCCCN -> C=N.CCNC | 107 ± 1 | 22 ± 1
C#CC(C)(O)C(=O)Br -> Br.C#CC(C)=O.[C-]#[O+] | 32 ± 1 | 15 ± 1
C#CC(C)(O)C(=O)Br -> CC(=C=CO)C(=O)Br | 68 ± 1 | -5 ± 1
C#CC(C)(O)C(=O)Br -> C#CC(=C)C(=O)Br.O | 73 ± 1 | 12 ± 1
CC(C)C(C)(C)CBr -> C.C=C(CBr)C(C)C | 88 ± 2 | 20 ± 1
CC(C)C(C)(C)CBr -> C=CC.CC(C)CBr | 106 ± 1 | 24 ± 1
CC(C)C(C)(C)CBr -> C=C(C)C(C)C.CBr | 107 ± 1 | 24 ± 1
C[Si@H]1CC[C@](C)(O)[C@@]1(C)Cl -> C/C(Cl)=C(\C)CC[SiH](C)O | 43 ± 1 | -18 ± 1
C[Si@H]1CC[C@](C)(O)[C@@]1(C)Cl -> C[C@@H]1[C@@](C)(O)CC[Si@]1(C)Cl | 50 ± 1 | -35 ± 1
C[Si@H]1CC[C@](C)(O)[C@@]1(C)Cl -> C=C1[Si@@H](C)CC[C@]1(C)O.Cl | 51 ± 1 | 20 ± 1
C[Si@H]1CC[C@](C)(O)[C@@]1(C)Cl -> C=C1CC[Si@H](C)[C@]1(C)Cl.O | 67 ± 1 | 16 ± 1
C[Si@H]1CC[C@](C)(O)[C@@]1(C)Cl -> CC[Si@H](C)[C@](C)(Cl)C(C)=O | 83 ± 1 | 3 ± 1
C[Si@H]1CC[C@](C)(O)[C@@]1(C)Cl -> C.C[Si@H]1CCC(=O)[C@@]1(C)Cl | 86 ± 1 | 10 ± 1
C=NC(S)(/C=C/C)OC -> C=[NH+]C([S-])(/C=C/C)OC | 29 ± 1 | 17 ± 1
C=NC(S)(/C=C/C)OC -> C=NC(=S)/C=C/C.CO | 34 ± 1 | 5 ± 1
C=NC(S)(/C=C/C)OC -> C/C=C/C(S)=N/C.C=O | 45 ± 1 | 2 ± 1
C=NC(S)(/C=C/C)OC -> C=NC(=C=CC)OC.S | 51 ± 1 | 29 ± 1
C=NC(S)(/C=C/C)OC -> C#CC.C/N=C(\S)OC | 60 ± 1 | 21 ± 1
CC[C@]1(C)CN[C@H]1N -> CCC1(C)C=NC1.N | 64 ± 1 | 17 ± 1
CC[C@]1(C)CN[C@H]1N -> C=C(C)CC.N=CN | 66 ± 1 | 3 ± 1
CC[C@]1(C)CN[C@H]1N -> CCC(C)(C=N)CN | 72 ± 1 | -7 ± 1
C=CC1=C(C)NO1.PC1=CCC=C1 -> CC1=C([C@H]2C[C@H]3C=C(P)[C@@H]2C3)ON1 | 15 ± 1 | -29 ± 1
C=CC1=C(C)NO1.PC1=CCC=C1 -> C[C@]12NOC1=CC[C@@H]1CC=C[C@@]12P | 19 ± 1 | -33 ± 1
C=CC1=C(C)NO1.PC1=CCC=C1 -> CC1=C(CCC2CC=CC2=P)ON1 | 27 ± 1 | -27 ± 1
N[C@]12C[C@H]1C[C@@H]2P -> N=C1CCCC1P | 63 ± 2 | -34 ± 1
N[C@]12C[C@H]1C[C@@H]2P -> C[C@H]1C[C@H](P)C1=N | 84 ± 1 | -15 ± 1
N[C@]12C[C@H]1C[C@@H]2P -> N=C1CC1CCP | 94 ± 1 | 3 ± 1
S=C=C1C=CS1 -> S=C=C=CC=S | 28 ± 2 | 3 ± 1
S=C=C1C=CS1 -> [S-]C1=C=[S+]C=C1 | 47 ± 1 | 18 ± 2
CCC(C)(SO)C(C)=N -> CC[C@]1(C)SO[C@]1(C)N | 32 ± 1 | 4 ± 1
CCC(C)(SO)C(C)=N -> CC#N.CCC(C)SO | 96 ± 1 | 6 ± 1
CCC(C)(SO)C(C)=N -> C.CCC(C)(C#N)SO | 102 ± 1 | 5 ± 1